Addition: 10 computed examples (electronic energies, gas phase; relative to separate molecules; closed-shell steps only; from a machine-learned potential)

(barrier, reaction energy; kcal/mol)
BCF.C/C=N/C=C=S | C/C=N/C(BCF)C=S | 2 ± 1 | -34 ± 1
BrCCc1ccco1.Cl | Cl[C@H]1C=C[C@H](CCBr)O1 | 31 ± 1 | 0 ± 1
BO.COc1ccc(C(C)Br)cc1 | CO[C@@H]1C=C[C@](BO)([C@H](C)Br)C=C1 | 43 ± 1 | 5 ± 1
C[C@H]1N[C@H]1Br.Clc1[nH+][c-]co1 | CC1C(Br)[NH+]1C1[C-]=NC(Cl)O1 | 44 ± 1 | 9 ± 1
CC(Br)C=O.c1ccoc1 | C/C(Br)=C/OC1C=COC1 | 45 ± 1 | 11 ± 1
C=CC=C.CP(C)CCBr | C/C=C\CC(Br)CP(C)C | 53 ± 2 | -24 ± 1
C=C/C=C/OC.FCCCBr | C/C=C\[C@H](OC)[C@@H](Br)CCF | 55 ± 1 | -18 ± 1
CC(Br)C=O.c1ccoc1 | C[C@H](Br)[C@@H](O)c1ccco1 | 68 ± 1 | -19 ± 1
C=C/C=C/OC.CSCCBr | C=CCC(CSCCBr)OC | 87 ± 1 | -17 ± 1
C=C/C=C/OC.CC(Br)CCl | C=CC[C@H](C[C@H](Br)CCl)OC | 90 ± 1 | -17 ± 1